Lowest calculated barriers found (gas phase, electronic energies; relative to separate molecules; ±0.02 eV)

reaction, barrier, reaction energy (eV)
C=CC=C.c1coc(C2CO2)c1 -> C=C[C@H]1C[C@H]2C=C[C@]1([C@H]1CO1)O2 | 1.03 | -0.42
C=CC=C.c1coc(C2CO2)c1 -> C=C[C@H]1C[C@@]2([C@H]3CO3)C=C[C@@H]1O2 | 1.07 | -0.42
C=CC=C.c1coc(C2CO2)c1 -> C1=CC[C@]2([C@@H]3CO3)OC=C[C@@H]2C1 | 1.24 | -1.14
C=CC=C.c1coc(C2CO2)c1 -> C=C=CC[C@H]1CC=C([C@H]2CO2)O1 | 2.05 | 0.22
C=CC=C.c1coc(C2CO2)c1 -> C=C=CC[C@H]1C=C([C@@H]2CO2)OC1 | 2.48 | 0.31